Computed reactant, transition state and product (gas phase, electronic energies; ±2 kJ/mol)

C#CC1C=CC=CC1=O → C#CC1=CC=CCC1=O ([1,5] hydrogen shift)

Start (Å)
O -0.3 -2.2 -1.0
C 0.1 -1.3 -0.4
C 1.0 -1.5 0.8
C 1.4 -0.4 1.6
C 0.9 0.9 1.3
C 0.2 1.2 0.2
C -0.1 0.2 -0.8
C -1.4 0.4 -1.4
C -2.5 0.6 -1.9
H 1.3 -2.5 1.0
H 2.0 -0.6 2.5
H 1.1 1.7 2.1
H -0.2 2.2 0.1
H 0.7 0.3 -1.6
H -3.5 0.7 -2.3

Saddle point (Å), 164 kJ/mol above the start
O -0.9 -2.2 -0.4
C -0.3 -1.3 -0.1
C 1.1 -1.3 0.5
C 1.5 -0.3 1.5
C 0.8 0.9 1.5
C -0.1 1.2 0.5
C -0.5 0.1 -0.5
C -1.3 0.4 -1.6
C -2.1 0.7 -2.5
H 1.6 -2.2 0.5
H 2.3 -0.5 2.1
H 1.1 1.7 2.2
H -0.5 2.1 0.3
H 0.9 -0.4 -0.7
H -2.7 0.9 -3.3

Product (Å), -25 kJ/mol from the start
O -0.4 -2.0 -1.2
C 0.0 -1.1 -0.5
C 1.2 -1.3 0.4
C 1.6 -0.2 1.3
C 0.9 1.0 1.3
C -0.2 1.2 0.4
C -0.6 0.2 -0.5
C -1.7 0.5 -1.4
C -2.6 0.6 -2.1
H 1.0 -2.2 1.0
H 2.4 -0.3 2.0
H 1.2 1.8 2.0
H -0.7 2.2 0.4
H 2.1 -1.5 -0.2
H -3.5 0.8 -2.8

Bond lengths, start to saddle to product (Å; atoms in order): C7–H14 1.10, 1.52, 3.24; C3–H14 3.01, 1.54, 1.09


NC1C=CC=CC1=O → [NH2+]=C1CC=CC=C1[O-] ([1,2] hydrogen shift)

Start (Å)
O -0.4 -2.0 -1.3
C -0.1 -0.9 -0.8
C 1.0 -0.1 -1.3
C 1.5 0.9 -0.6
C 0.9 1.4 0.6
C -0.2 0.8 1.0
C -1.0 -0.2 0.2
N -1.7 -1.1 1.1
H 1.5 -0.5 -2.2
H 2.4 1.4 -1.0
H 1.4 2.2 1.2
H -0.7 1.1 2.0
H -1.7 0.3 -0.4
H -1.0 -1.6 1.7
H -2.1 -1.9 0.5

Saddle point (Å), 125 kJ/mol above the start
O -0.6 -2.0 -1.3
C -0.1 -1.0 -0.9
C 0.9 -0.2 -1.4
C 1.4 0.9 -0.7
C 0.9 1.4 0.5
C -0.2 0.7 1.0
C -0.7 -0.5 0.4
N -1.7 -1.3 1.0
H 1.4 -0.5 -2.3
H 2.3 1.5 -1.1
H 1.3 2.3 1.0
H -0.7 1.0 2.0
H -1.1 0.8 0.1
H -1.6 -1.4 2.0
H -1.8 -2.1 0.4

Product (Å), 47 kJ/mol from the start
O -0.5 -2.2 -1.2
C -0.0 -1.1 -0.8
C 1.0 -0.3 -1.3
C 1.4 0.9 -0.7
C 0.8 1.5 0.3
C -0.3 0.8 1.0
C -0.7 -0.5 0.4
N -1.7 -1.3 0.8
H 1.6 -0.7 -2.2
H 2.3 1.4 -1.2
H 1.2 2.4 0.8
H -0.1 0.6 2.0
H -1.2 1.4 1.0
H -2.3 -1.0 1.6
H -1.8 -2.1 0.2

Bond lengths, start to saddle to product (Å; atoms in order): C7–H13 1.10, 1.35, 2.10; C6–H13 2.08, 1.29, 1.10